Ring closure (ring of 5): 4 computed examples (gas phase, electronic energies; from a machine-learned potential, ±0.7 kcal/mol)

barrier, reaction energy in kcal/mol
- BN(C=C=CC)CN → BN1[CH-]/C(=C/C)[NH2+]C1: 41, 40
- CNP/C=C\N=C/C/N=C\O → CN[PH]1=CC=NC1C/N=C\O: 19, -7
- C=CNC(=C=O)C(=O)C(O)=S → O=C1CC=[NH+]/C1=C(/[O-])C(O)=S: 15, -24
- C/C(=C/N)C(=C=O)CF → CC1=C[NH2+]C([O-])=C1CF: 3, 1